Computed reactant, transition state and product (gas phase, no zero-point energy; machine-learned potential, ±0.8 kcal/mol)

C=C([BH2-][O+]1COC1=C=O)CCN → NCCC1=CC(=O)C2OC[O+]2[BH2-]1

Reactant (Å):
O -1.17 -1.21 2.30
C -1.01 -0.16 1.77
C -1.15 1.19 1.81
O -0.90 2.09 2.85
C -0.20 2.91 1.93
O -0.59 2.07 0.81
H 0.88 2.88 2.06
H -0.61 3.91 1.84
B 0.53 1.32 -0.13
C -0.16 -0.12 -0.25
C -1.52 -0.21 -0.39
C 0.67 -1.36 -0.25
C 1.12 -1.71 -1.68
N -0.02 -2.15 -2.48
H 0.59 1.98 -1.13
H 1.53 1.32 0.55
H -2.02 -1.17 -0.41
H -2.13 0.67 -0.57
H 0.10 -2.21 0.15
H 1.55 -1.22 0.37
H 1.92 -2.45 -1.61
H 1.54 -0.82 -2.15
H -0.32 -3.07 -2.18
H 0.24 -2.22 -3.45

Transition state (Å), 20.0 kcal/mol above it:
O -1.27 -0.89 3.23
C -1.08 -0.35 2.18
C -1.46 0.98 1.69
O -1.58 2.15 2.43
C -0.46 2.69 1.77
O -0.46 1.62 0.79
H 0.45 2.64 2.36
H -0.64 3.66 1.31
B 0.87 0.80 0.43
C 0.28 -0.65 0.09
C -0.82 -1.06 0.82
C 0.90 -1.55 -0.93
C 0.90 -0.97 -2.34
N -0.47 -0.82 -2.82
H 1.37 1.41 -0.47
H 1.53 0.76 1.45
H -1.22 -2.06 0.73
H -1.79 -0.16 0.60
H 0.41 -2.52 -0.93
H 1.94 -1.72 -0.64
H 1.51 -1.62 -2.98
H 1.36 0.01 -2.33
H -0.89 -1.73 -2.97
H -0.49 -0.35 -3.71

Product (Å), at -59.2 kcal/mol:
O -2.84 -0.64 1.94
C -1.85 -0.19 1.41
C -1.78 1.34 1.42
O -1.36 1.83 2.68
C -0.12 2.21 2.11
O -0.61 1.94 0.77
H 0.70 1.54 2.36
H 0.12 3.25 2.25
B 0.34 1.14 -0.26
C 0.20 -0.41 0.07
C -0.77 -0.96 0.83
C 1.23 -1.32 -0.55
C 1.27 -1.22 -2.07
N -0.03 -1.57 -2.63
H -0.08 1.43 -1.34
H 1.43 1.59 -0.01
H -0.85 -2.03 0.99
H -2.70 1.79 1.06
H 1.04 -2.36 -0.26
H 2.22 -1.05 -0.16
H 2.09 -1.85 -2.43
H 1.50 -0.19 -2.35
H -0.24 -2.54 -2.45
H -0.02 -1.46 -3.64

Bond lengths, start to saddle to product (Å; atoms in order): C11–H18 1.08, 1.34, 3.37; C2–C11 2.23, 1.55, 1.45; C3–H18 2.62, 1.61, 1.09